Easiest reactions found, calculated (electronic energies, gas phase; reactants and products apart; closed-shell steps only)

reactant: C=C(CO)C(N)CN
product: C[C@]1([C@@H](N)CN)CO1
barrier: 292 ± 2 kJ/mol
reaction energy: +36 ± 2 kJ/mol

reactant: C=C(CO)C(N)CN
product: C=C(N)C(=C)CO.N
barrier: 295 ± 2 kJ/mol
reaction energy: +41 ± 2 kJ/mol

reactant: C=C(CO)C(N)CN
product: C=C1CNCC1N.O
barrier: 345 ± 2 kJ/mol
reaction energy: +17 ± 2 kJ/mol

reactant: C=C(CO)C(N)CN
product: C=C(CN)CO.C=N
barrier: 435 ± 2 kJ/mol
reaction energy: +104 ± 2 kJ/mol

reactant: C=C(C)[Si](C)(N)NC
product: C/N=[Si](/C)N.C=CC
barrier: 310 ± 2 kJ/mol
reaction energy: +200 ± 2 kJ/mol

reactant: C=C(C)[Si](C)(N)NC
product: CN1C(C)(C)[Si]1(C)N
barrier: 319 ± 2 kJ/mol
reaction energy: +104 ± 2 kJ/mol

reactant: C=C(C)[Si](C)(N)NC
product: C.C=C(C)[Si](=N)NC
barrier: 320 ± 2 kJ/mol
reaction energy: +183 ± 2 kJ/mol

reactant: C=C(C)[Si](C)(N)NC
product: CC1(C)CN[Si]1(C)N
barrier: 406 ± 3 kJ/mol
reaction energy: -9 ± 2 kJ/mol

reactant: CC#CC1CC(C)=C1O
product: CC=C=CCC(C)=C=O
barrier: 159 ± 2 kJ/mol
reaction energy: -29 ± 2 kJ/mol

reactant: CC#CC1CC(C)=C1O
product: C=C1C[C@H]2/C(=C\C)[C@@]12O
barrier: 264 ± 2 kJ/mol
reaction energy: +50 ± 2 kJ/mol

reactant: CC#CC1CC(C)=C1O
product: CC#CCCC(C)=C=O
barrier: 312 ± 2 kJ/mol
reaction energy: -36 ± 2 kJ/mol

reactant: CC#CC1CC(C)=C1O
product: C#CC.C=C1CC=C1O
barrier: 345 ± 2 kJ/mol
reaction energy: +123 ± 2 kJ/mol

reactant: C/C=C(/CCC)N=N
product: C=C/C(CCC)=N\N
barrier: 120 ± 2 kJ/mol
reaction energy: -12 ± 2 kJ/mol

reactant: C/C=C(/CCC)N=N
product: CCCC1=NNC1C
barrier: 179 ± 2 kJ/mol
reaction energy: +20 ± 2 kJ/mol

reactant: C[C@]12C[C@H]1[C@]2(F)Br
product: C=C/C(C)=C(/F)Br
barrier: 201 ± 2 kJ/mol
reaction energy: -94 ± 2 kJ/mol

reactant: C[C@]12C[C@H]1[C@]2(F)Br
product: C=C(C)/C=C(\F)Br
barrier: 202 ± 2 kJ/mol
reaction energy: -90 ± 2 kJ/mol

reactant: C[C@]12C[C@H]1[C@]2(F)Br
product: CC1=C(Br)C(F)C1
barrier: 235 ± 2 kJ/mol
reaction energy: -83 ± 2 kJ/mol

reactant: C[C@]12C[C@H]1[C@]2(F)Br
product: CC1=CCC1(F)Br
barrier: 288 ± 9 kJ/mol
reaction energy: -83 ± 2 kJ/mol

reactant: C[C@]12C[C@H]1[C@]2(F)Br
product: C=C1CCC1(F)Br
barrier: 293 ± 2 kJ/mol
reaction energy: -76 ± 2 kJ/mol

reactant: C#CN1CC1=C.CS/C(S)=C/Cl
product: C#CN1C[C@]1(C)[C@H](Cl)C(=S)SC
barrier: 106 ± 4 kJ/mol
reaction energy: -195 ± 4 kJ/mol

reactant: C#CN1CC1=C.CS/C(S)=C/Cl
product: C#CN1CC1(C)S/C(=C\Cl)SC
barrier: 122 ± 4 kJ/mol
reaction energy: -151 ± 4 kJ/mol

reactant: C#CN1CC1=C.CS/C(S)=C/Cl
product: C#CN1C=C1CC(S)(CCl)SC
barrier: 229 ± 4 kJ/mol
reaction energy: +18 ± 4 kJ/mol

reactant: C=C(Cl)/N=C(/F)CN=O
product: FC12CN1OCC(Cl)=N2
barrier: 132 ± 3 kJ/mol
reaction energy: -7 ± 3 kJ/mol

reactant: CCC1=CSCC1
product: CCC1[C]SCC1
barrier: 267 ± 2 kJ/mol
reaction energy: +176 ± 2 kJ/mol

reactant: CCC1=CSCC1
product: C/C=C(\C=S)CC
barrier: 315 ± 2 kJ/mol
reaction energy: +59 ± 2 kJ/mol

reactant: CCC1=CSCC1
product: C=CC(C=S)CC
barrier: 322 ± 2 kJ/mol
reaction energy: +90 ± 2 kJ/mol